Isomers, calculated energies in kcal/mol (gas phase, no zero-point energy; best shapes found; from a machine-learned potential, ±0.7 kcal/mol)

C[C@H]1/C(=C\Cl)C(O)=C[C@@]1(C)O  0
CC/C(O)=C\C(O)=C=C(C)Cl  31
CCC(C)(O)CC(=O)C#CCl  33
CCC1(C)CC(O)=C=C(Cl)O1  39
CCC(C)(O)/C=C(/O)C#CCl  46

---

SC1C=CC2=C1CC=C2  0
S[C@H]1C=CC2=CC=C[C@@H]21  2
C1=CC2=C[C@@H]3S[C@@H]3[C@H]2C1  3
S[C@H]1C=C[C@@H]2C=CC=C21  6
S[C@H]1[C@H]2C=C3C=C[C@H]2[C@@H]31  72

---

NC(=O)C(N)=O  0
N=C(O)C(N)=O  15
N=C(O)C(=N)O  28
N=C([O-])C(=[NH2+])O  51
NC1(O)NC1=O  61

---

BOC(=O)CC/C(=C/C)CC  0
BOC(=O)CCC(C=C)CC  1
BOC1=CC[C@H](CC)[C@@H](C)O1  6
BO/C(=C/C/C=C/C)OCC  31